Computed reactions, easiest found (gas phase, no zero-point energy; relative to separate molecules; ±0.017 eV)

Start: CC#C/C=C/O.O=[O+][O-]

| product | barrier (eV) | reaction energy (eV) |
|---|---|---|
| CC#C[C@H]1OOO[C@@H]1O | 0.02 | -2.39 |
| CC1=C(/C=C/O)OOO1 | 0.34 | -2.76 |